Hydrogen transfer between molecules, calculated reaction energy and barrier (electronic energies, gas phase; relative to the pair in contact; products in contact; from a machine-learned potential)

reaction energy, barrier in kcal/mol
C=[N+]([O-])[O-].CSC(=O)CS(C)(=O)=O → C=S(=O)([O-])CC(=O)SC.C[N+](=O)[O-]: 14.6 ± 0.9, 23.3 ± 0.9
C=[N+]([O-])[O-].N#Cc1ccc(CCl)cc1 → C[N+](=O)[O-].N#Cc1[c-]cc(CCl)cc1: 28.8 ± 1.0, 32.6 ± 1.0
C=[N+]([O-])[O-].CSC(=O)CS(C)(=O)=O → C=[N+]([O-])O.CSC(=O)C=S(C)(=O)[O-]: 0.7 ± 0.9, 5.2 ± 0.9
C=[N+]([O-])[O-].N=CN → C[N+](=O)[O-].N=C[NH-]: 13.9 ± 0.5, 17.8 ± 0.5
C=[N+]([O-])[O-].CC(=O)NS → C=[N+]([O-])O.CC(=O)N[S-]: 6.6 ± 0.6, 9.4 ± 0.6